Reactions found by calculation (electronic energies, gas phase)

CC1C[S:3][N:2]1[CH2:1]C>>CC(C[SH:3])/[N:2]=[CH:1]/C
broken C1–H4, N2–S3; formed S3–H4
ΔE = -0.77 ± 0.02 eV, barrier 1.99 ± 0.09 eV